Lowest calculated barriers found (electronic energies, gas phase; products apart; ±0.6 kcal/mol)

product, reaction energy, barrier (kcal/mol)

C=CNC(C=C)OC
CO/C=C/CCC=N	-6.9	39.7
CO/C=C\CCC=N	-5.6	43.0
C=CN/C=C\C.C=O	8.1	45.6
C=C=COC.CC=N	30.0	65.4
C=CC(/N=C/C)OC	-4.0	65.4
COC1CCCC=N1	-23.4	66.5
COC1=CCCCN1	-24.6	68.4
CO[C@H]1N=CC[C@H]1C	-24.2	71.9
CO[C@H]1N[C@H]2CC[C@H]21	9.3	84.9

C=CCN/C=C/c1ccco1
C=CCC(C=N)c1ccco1	-2.7	40.9
C=CC/N=C/Cc1ccco1	0.4	62.7
C[C@H]1CN=C[C@H]1c1ccco1	-20.8	69.5